Calculated reactions (gas phase, electronic energies; relative to separate molecules; closed-shell steps only; from a machine-learned potential)

Start: C/C=C1/SC1F.CC1CCP1O

| product | barrier (kcal/mol) |
|---|---|
| C[C@@H](OP1CC[C@@H]1C)[C@@H]1S[C@@H]1F | 55.1 ± 0.9 |
| C/C=C1/S[C@@H](C)P(O)CC[C@@H]1F | 81.8 ± 2.2 |

Start: C[C@H](Cl)/N=C(/Br)[C@@H](C)[SiH3]

| product | barrier (kcal/mol) |
|---|---|
| C/C=N\C(Br)=C(/C)[SiH3].Cl | 40.3 ± 0.6 |

Start: CO/C(C)=C(/CN=O)OC

| product | barrier (kcal/mol) |
|---|---|
| CO/C(C)=C(/C=[NH+]\[O-])OC | 47.8 ± 0.7 |
| CO[C@@H]1C=NO[C@]1(C)OC | 53.2 ± 0.7 |
| CO/C(C)=C(/C=N\O)OC | 57.7 ± 0.7 |
| C=C=C(CN=O)OC.CO | 79.2 ± 0.7 |

Start: CC(O)=C=C(F)OC(C)Cl

| product | barrier (kcal/mol) |
|---|---|
| CC(=O)C#COC(C)Cl.F | 31.3 ± 0.7 |
| C/C(O)=C\C(=O)F.C=CCl | 39.1 ± 0.7 |
| CC(=O)/C=C(/F)OC(C)Cl | 43.5 ± 0.7 |
| CC(=O)C#CF.CC(O)Cl | 44.1 ± 0.7 |
| CC(=O)Cl.CC(O)C#CF | 55.8 ± 0.7 |

Start: COCC1C=CC(CO)=[NH+]1

| product | barrier (kcal/mol) |
|---|---|
| COCC1C=[NH+]C(CO)=C1 | 27.1 ± 0.7 |

Start: C=NC1(C)C(=S)N1C

| product | barrier (kcal/mol) |
|---|---|
| C/N=C1\SCN=C1C | 15.4 ± 0.6 |
| C=NC1(C)S/C1=N\C | 20.8 ± 0.6 |
| C=NC(=S)/C(C)=N\C | 29.6 ± 0.6 |
| CC1=NCC(=S)N1C | 29.7 ± 2.1 |
| CC/N=C(/C)N=C=S | 51.3 ± 2.1 |

Start: C=C[C@@H](CO)[C@](C)(Br)CN

| product | barrier (kcal/mol) |
|---|---|
| Br.C=CC(CO)C(=C)CN | 42.1 ± 0.7 |
| C/C=C/C(C)(Br)CN.C=O | 44.0 ± 0.7 |
| C[C@H]1NC[C@@](C)(Br)[C@@H]1CO | 56.2 ± 0.7 |
| C[C@@]1(Br)CNCC[C@H]1CO | 57.5 ± 0.7 |
| C=CC(=C)C(C)(Br)CN.O | 66.8 ± 0.7 |
| C[C@@H]1OC[C@H]1[C@](C)(Br)CN | 68.9 ± 0.7 |
| C=CCC(C)(Br)CN.C=O | 91.9 ± 0.7 |

Start: COC(C)=C(OC)OC

| product | barrier (kcal/mol) |
|---|---|
| COC(=O)C(C)(C)OC | 67.4 ± 0.4 |